Calculated relative energies of isomers, kcal/mol (electronic energies, gas phase; best shapes found; machine-learned potential)

| isomer | energy |
|---|---|
| CCCc1ccc(Cl)cc1 | 0.0 |
| ClC1=CC2CCCC2=CC1 | 18.5 ± 0.7 |
| C[C@@H]1C[C@]12C=C[C@@H](Cl)C=C2 | 37.7 ± 0.7 |

---

| isomer | energy |
|---|---|
| C=C(CNN)NC | 0.0 |
| C/N=C(/C)CNN | 1.2 ± 0.5 |
| [CH2-]/[NH+]=C(\C)CNN | 28.9 ± 0.5 |
| C/[NH+]=C(\C)CN[NH-] | 43.5 ± 2.1 |

---

| isomer | energy |
|---|---|
| CCC(C=C=O)C(C)C | 0.0 |
| CCC(C#CO)C(C)C | 29.2 ± 0.4 |
| CC/C=C(\[C]O)C(C)C | 46.9 ± 0.4 |

---

| isomer | energy |
|---|---|
| O=CC#CCC(=O)Cl | 0.0 |
| C#CC(=C)OC(=O)Cl | 7.1 ± 0.6 |
| C=C=C=COC(=O)Cl | 14.2 ± 0.6 |
| C=C1C=C1OC(=O)Cl | 31.3 ± 0.6 |